Calculated relative energies of isomers, kJ/mol (gas phase, electronic energies; best shapes found; from a machine-learned potential, ±3 kJ/mol)

isomer,energy
COC(=O)C(C)=C=C(N)CO,0
COC(=O)/C(C)=C\C1(N)CO1,2
COC(=O)C(C)C1=C(N)CO1,15
COC(=O)/C(C)=[C-]\C([NH3+])=C\O,229